Calculated barriers for different R in [R]C=CC(C)=O with hydrogen bromide (addition) (gas phase, no zero-point energy; relative to separate molecules; lowest routes found; ±0.7 kcal/mol)

R = 4-fluorophenyl: Br.CC(=O)/C=C/c1ccc(F)cc1 → CC(=O)CC(Br)c1ccc(F)cc1

barrier, reaction energy (kcal/mol)
- 2-thienyl  26.3  -14.6
- 4-fluorophenyl  28.8  -15.7
- 4-chlorophenyl  29.4  -16.2
- methyl  32.8  -19.4
- ethynyl  36.2  -15.0
- chloro  36.5  -17.1
- trifluoromethyl  42.7  -19.8